Computed reactant, transition state and product (electronic energies, gas phase; ±2 kJ/mol)

O=CC(=O)C(F)(F)F → O[C]C(F)(F)F.[C-]#[O+] (loss of carbon monoxide)

Start (Å)
O -0.2 0.6 2.0
C -0.1 1.2 0.9
C 0.0 0.5 -0.4
O 0.1 1.1 -1.5
C 0.1 -1.1 -0.4
F 0.2 -1.5 -1.6
F -0.9 -1.6 0.2
F 1.2 -1.4 0.3
H -0.2 2.3 0.8

Saddle point (Å), 248 kJ/mol above the start
O -0.7 -1.2 -2.8
C -0.3 -1.4 -1.7
C 0.0 -0.1 0.0
O 0.5 -1.2 0.5
C 0.0 1.1 0.9
F 0.7 2.0 0.4
F -1.2 1.5 1.1
F 0.5 0.8 2.1
H 0.3 -1.8 -0.6

Product (Å), 173 kJ/mol from the start
O -0.7 -2.1 -3.3
C -0.3 -2.0 -2.3
C -0.1 0.2 -0.0
O 0.4 -0.9 0.4
C 0.0 1.2 1.1
F 0.8 2.3 0.7
F -1.2 1.7 1.5
F 0.6 0.8 2.2
H 0.3 -1.5 -0.4

Bond lengths, start to saddle to product (Å; atoms in order): C2–C3 1.52, 2.14, 3.20; C2–H9 1.10, 1.35, 2.05; O4–H9 2.56, 1.26, 0.98